Computed reactant, transition state and product (electronic energies, gas phase; from a machine-learned potential, ±0.6 kcal/mol)

CC1=C=CCC(N)C1 → C=CC#CC.C=CN (retro-[4+2] cycloaddition)

19
reactant, positions in Å
C 1.81 -0.25 1.96
C 0.67 0.15 1.08
C -0.62 0.13 1.40
C -1.69 -0.18 0.67
C -1.27 -0.96 -0.56
C -0.25 -0.05 -1.30
N -0.87 1.12 -1.93
C 0.91 0.44 -0.39
H 2.51 0.57 2.09
H 2.36 -1.08 1.50
H 1.46 -0.56 2.94
H -2.66 0.28 0.76
H -0.80 -1.91 -0.28
H -2.11 -1.18 -1.23
H 0.19 -0.64 -2.11
H -1.64 0.83 -2.52
H -1.28 1.71 -1.21
H 1.84 -0.06 -0.67
H 1.07 1.50 -0.59

19
transition state, 40.5 kcal/mol above the reactant
C 1.69 0.09 2.03
C 0.49 0.00 1.16
C -0.75 -0.25 1.30
C -1.82 -0.57 0.45
C -1.68 -1.55 -0.48
C 0.14 0.33 -1.58
N -0.65 1.43 -1.77
C 1.10 0.32 -0.56
H 2.16 1.08 1.95
H 2.44 -0.65 1.73
H 1.42 -0.08 3.06
H -2.73 0.01 0.49
H -0.81 -2.19 -0.48
H -2.49 -1.79 -1.16
H 0.02 -0.48 -2.28
H -1.50 1.29 -2.28
H -0.77 2.02 -0.96
H 1.85 -0.46 -0.66
H 1.52 1.29 -0.34

19
product, 7.9 kcal/mol relative to the reactant
C 1.15 0.99 2.31
C -0.14 0.59 1.77
C -1.21 0.26 1.31
C -2.48 -0.11 0.78
C -2.66 -1.14 -0.06
C 1.22 -0.27 -2.21
N 0.06 0.43 -1.89
C 2.26 -0.49 -1.39
H 1.40 2.01 2.01
H 1.94 0.33 1.97
H 1.13 0.96 3.40
H -3.33 0.50 1.07
H -1.84 -1.77 -0.36
H -3.65 -1.37 -0.44
H 1.27 -0.60 -3.24
H -0.75 0.14 -2.40
H -0.12 0.53 -0.91
H 3.14 -0.98 -1.76
H 2.24 -0.16 -0.36

Bond lengths, start to saddle to product (Å; atoms in order): C2–C8 1.52, 1.85, 4.11; C5–C6 1.56, 2.84, 4.53